Calculated reactions (electronic energies, gas phase; relative to the pair in contact; products in contact; from a machine-learned potential, ±0.03 eV)

[NH4+:2].c1c[nH][cH:1]c1 → C1=C[CH2:1][NH+]=C1.[NH3:2] (hydrogen transfer between molecules): broken N2–H3; formed C1–H3; ΔE = -0.06 eV   Ea = 0.61 eV

CC(C)c1cc[cH:2][nH:1]1.[Br-] → CC(C)C1=[N:1][CH2:2]C=C1.[Br-] (hydrogen shift, carried by another molecule): broken N1–H3; formed C2–H3; ΔE = +0.99 eV   Ea = 1.92 eV

[NH4+:2].c1coc(-[c:1]2ccc[nH]2)c1 → C1=C[CH:1](c2ccco2)[NH+]=C1.[NH3:2] (hydrogen transfer between molecules): broken N2–H3; formed C1–H3; ΔE = +0.59 eV   Ea = 0.77 eV